[4+2] cycloaddition: 12 computed examples (gas phase, no zero-point energy; relative to separate molecules)

(barrier; kcal/mol)
C=N/C(S)=C\C.CC(C)=CN=S | C=N[C@@]1(S)[C@@H](C)SN=CC1(C)C | 10.8 ± 2.2
C/C=C(/C)N=S.NOC(=O)CO | CC1=NSO[C@@](CO)(ON)[C@H]1C | 32.5 ± 2.2
C=C1NN(C)S1.Oc1nccs1 | CN1N[C@@]2(C[C@H]3C=N[C@]2(O)S3)S1 | 35.3 ± 0.8
C=CC1=CC1N.CO/N=C(/C)Br | CON1[C@@H]2C(=CC[C@]1(C)Br)[C@H]2N | 32.3 ± 0.8
C=C=CC1CS1.Oc1nnc(O)[nH]1 | O[C@@]12N=N[C@@](O)(C/C1=C\[C@H]1CS1)N2 | 30.9 ± 0.9
C=CC1=CC1N.FCC1=COC1 | N[C@@H]1C2=CC[C@@]3(CF)CO[C@H]3[C@@H]21 | 19.0 ± 0.8
C=CC1=CC1N.FCC1=COC1 | N[C@@H]1C2=CC[C@]3(CF)CO[C@@H]3[C@@H]21 | 20.5 ± 0.8
C=CC1=CC1N.FCC1=COC1 | N[C@@H]1C2=CC[C@H]3OC[C@@]3(CF)[C@H]21 | 21.7 ± 0.8
C=c1onc(C)c1=C.CSC1=CNC1 | CS[C@@]12CN[C@@H]1Cc1c(C)noc1C2 | 14.7 ± 1.0
CS/C(N)=N\O.Clc1coc(Cl)n1 | CS[C@@]1(N)[C@@H]2O[C@@](Cl)(N=C2Cl)N1O | 29.0 ± 0.9
Fc1ccc(Cl)o1.NCC#CSN | NCC1=C(SN)[C@@]2(Cl)C=C[C@]1(F)O2 | 18.3 ± 0.9
C=C/C=C/C.CC1CC=NP1 | C[C@@H]1C[C@@H]2[C@H](C)C=CCN2P1 | 25.3 ± 0.8